Easiest calculated reactions found for CN(C)/C=C/CC#N, by partner (gas phase, no zero-point energy; relative to separate molecules; closed-shell steps only; ±0.8 kcal/mol)

- hydrogen bromide → CN(C)C(Br)CCC#N (barrier 1 kcal/mol, reaction energy -24 kcal/mol)
- phosphaethene → CPC(/C=C\C#N)N(C)C (barrier 16 kcal/mol, reaction energy -25 kcal/mol)
- nitrone → CN1C[C@@H](N(C)C)[C@H](CC#N)O1 (barrier 18 kcal/mol, reaction energy -28 kcal/mol)
- hydrogen sulfide → CN(C)C(S)CCC#N (barrier 22 kcal/mol, reaction energy -18 kcal/mol)
- nitric acid → CN(C)[C@@H]1ON(O)O[C@H]1CC#N (barrier 26 kcal/mol, reaction energy -9 kcal/mol)
- methanethiol → CSC(CCC#N)N(C)C (barrier 29 kcal/mol, reaction energy -20 kcal/mol)
- phenol → CN(C)/C=C/CC(=N)C1C=CC=CC1=O (barrier 32 kcal/mol, reaction energy 13 kcal/mol)
- cyclopentadiene → CN(C)[C@@H](/C=C\C#N)[C@H]1C=CCC1 (barrier 34 kcal/mol, reaction energy -15 kcal/mol)
- formic acid → CN(C)CC(CC#N)OC=O (barrier 46 kcal/mol, reaction energy -11 kcal/mol)
- dimethylamine → CN(C)/C=C/CC(=N)N(C)C (barrier 48 kcal/mol, reaction energy -13 kcal/mol)
- methylamine → CNC(=N)C/C=C/N(C)C (barrier 53 kcal/mol, reaction energy -15 kcal/mol)
- trimethylphosphine → CN(C)C(CCC#N)CP(C)C (barrier 68 kcal/mol, reaction energy -17 kcal/mol)